Isomers, calculated energies in kJ/mol (gas phase, no zero-point energy; best shapes found; ±2 kJ/mol)

| isomer | energy |
|---|---|
| CN[C@@H]1OC[C@H](C)[C@H]1C | 0 |
| C/N=C/[C@H](C)[C@@H](C)CO | 38 |
| C=C(C)[C@@H](C)[C@@H](O)NC | 40 |
| CN/C=C(\C)C(C)CO | 61 |
| CCC(C)CO/C=N\C | 64 |

---

| isomer | energy |
|---|---|
| O=CNCCC=P | 0 |
| PC1CCOC=N1 | 19 |
| PC1CCN=CO1 | 21 |
| C1CN2COPC12 | 24 |
| O=CN1CCC1P | 45 |
| O/C=N/CCC=P | 51 |
| O/C=N\CCC=P | 65 |
| O/C=N\C/C=C/P | 70 |
| C=CC(P)/N=C\O | 75 |
| O=CN1C=[PH2]CC1 | 141 |

---

| isomer | energy |
|---|---|
| COCC(N)CCOC=O | 0 |
| COCC1(N)CCOCO1 | 34 |
| CCOCOC(=N)COC | 60 |
| COCC(=N)CCOCO | 73 |
| C=CC(N)(COC)OCO | 78 |

---

| isomer | energy |
|---|---|
| COC(=O)OC1=NC(Cl)C=C1 | 0 |
| COC(=O)OC1(Cl)C=CC=N1 | 20 |
| COC(=O)C1C=CN(Cl)C1=O | 57 |
| COC(=O)Oc1cccn1Cl | 85 |

---

| isomer | energy |
|---|---|
| CO[C@@]1(O)[C@H](C)PC1(C)C | 0 |
| C=C(C)[C@@](O)(OC)[C@H](C)P | 39 |
| CO[C@]1([C@H](C)P)OC1(C)C | 78 |

---

| isomer | energy |
|---|---|
| C1=CCC(c2ccco2)=C1 | 0 |
| C1=CC(c2ccco2)C=C1 | 30 |
| C=C=CC(=O)C1C=CC=C1 | 140 |
| C1=C[C@@H]2[C@@H]3C=C[C@H]4[C@@H]3[C@@]24O1 | 307 |

---

| isomer | energy |
|---|---|
| C=C1C=NOC1(C)O | 0 |
| C/C(O)=C1/C/C1=N\O | 177 |
| C/C(O)=C1/CC1N=O | 192 |

---

| isomer | energy |
|---|---|
| [N-]=[N+]=NC1=CCC=CO1 | 0 |
| C#CCCC(=O)N=[N+]=[N-] | 29 |
| C#CCCc1nnno1 | 85 |
| [N-]=[N+]=NC1(O)C=C=CC1 | 251 |

---

| isomer | energy |
|---|---|
| FC(F)C1C=CC=C1 | 0 |
| FC(F)C1=CC=CC1 | 1 |
| F[C@@H]1[C@H]2C=C[C@@H](F)[C@@H]12 | 85 |

---

| isomer | energy |
|---|---|
| CC#Cc1cn[nH]n1 | 0 |
| CC#Cc1cnn[nH]1 | 12 |
| CC#CC1C=NN=N1 | 138 |
| C=C=C=C1CN=NN1 | 164 |